Calculated reactions (electronic energies, gas phase; products apart; machine-learned potential)

reactant: C[C:1](C/[C:3](N)=C(/Cl)[CH3:4])=[O:2]
product: C[C@:1]1([OH:2])C[C@@:3]1(N)C(Cl)=[CH2:4]
bonds: broken C4-H5; formed C1-C3, O2-H5
barrier: 48.5 ± 0.6 kcal/mol
reaction energy: 28.8 ± 0.6 kcal/mol

reactant: C/[C:4](Cl)=C(\CC([CH3:1])=[O:2])[NH2:3]
product: C[CH:4](Cl)C(CC(=[CH2:1])[OH:2])=[NH:3]
bonds: broken C1-H5, N3-H6; formed O2-H6, C4-H5
barrier: 54.8 ± 0.6 kcal/mol
reaction energy: 8.9 ± 0.6 kcal/mol

reactant: CC(=[O:1])[CH2:2]/[C:3](=C(\C)Cl)[NH2:4]
product: CC(Cl)=[C:3]=[NH:4].CC([OH:1])=[CH2:2]
bonds: broken C2-C3, N4-H5; formed O1-H5
barrier: 62.9 ± 0.6 kcal/mol
reaction energy: 47.8 ± 0.6 kcal/mol

reactant: CC(=[O:1])[CH2:2]/C(N)=C(\C)Cl
product: C/C(Cl)=C(N)\[CH:2]=C(/C)[OH:1]
bonds: broken C2-H3; formed O1-H3
barrier: 64.3 ± 0.6 kcal/mol
reaction energy: 8.6 ± 0.6 kcal/mol

reactant: C/C(Cl)=C(/N)CC([CH3:1])=[O:2]
product: C/C(Cl)=C(/N)CC(=[CH2:1])[OH:2]
bonds: broken C1-H3; formed O2-H3
barrier: 70.8 ± 0.7 kcal/mol
reaction energy: 11.8 ± 0.6 kcal/mol

reactant: C[C:1](C/C([NH2:3])=[C:4](\C)Cl)=[O:2]
product: C[C@H:1]1CC(=[NH:3])[C@:4](C)(Cl)[O:2]1
bonds: broken N3-H5; formed C1-H5, O2-C4
barrier: 84.0 ± 2.1 kcal/mol
reaction energy: -1.2 ± 0.6 kcal/mol